Calculated start, saddle point and product (electronic energies, gas phase; ±0.5 kcal/mol)

C=C(C)C(O)/C=C/C(=O)O → C=C(C)[C@@]1(O)C[C@@H]1C(=O)O

Start (Å)
C 0.40 -0.90 -0.83
O -0.31 -1.19 -2.04
C -0.56 -0.86 0.33
C -0.53 0.02 1.33
C -1.48 0.01 2.45
O -1.49 0.83 3.34
C 1.14 0.39 -1.04
C 0.37 1.52 -1.66
C 2.41 0.49 -0.66
O -2.37 -1.01 2.40
H 1.13 -1.69 -0.63
H -0.82 -1.99 -1.91
H -1.33 -1.63 0.34
H 0.21 0.81 1.37
H 0.98 2.42 -1.69
H 0.07 1.25 -2.67
H -0.54 1.72 -1.10
H 2.95 -0.35 -0.24
H 2.96 1.42 -0.77
H -2.94 -0.90 3.17

Saddle point (Å), 56 kcal/mol above the start
C -0.24 -0.15 -0.89
O -0.93 -0.66 -1.94
C -0.51 -0.70 0.43
C -0.23 -0.23 1.73
C -0.78 -0.88 2.88
O -0.63 -0.53 4.03
C 0.74 0.85 -1.25
C 0.70 1.33 -2.68
C 1.64 1.34 -0.37
O -1.56 -1.97 2.59
H 0.43 -1.27 -0.06
H -1.74 -1.07 -1.62
H -1.29 -1.46 0.40
H 0.41 0.61 1.93
H 1.45 2.11 -2.82
H 0.89 0.52 -3.37
H -0.28 1.74 -2.92
H 1.72 1.00 0.64
H 2.35 2.09 -0.70
H -1.87 -2.28 3.45

Product (Å), 3 kcal/mol from the start
C 0.08 -0.42 -0.27
O -0.91 -0.82 -1.16
C 0.49 -1.30 0.84
C -0.30 -0.04 1.17
C -1.70 -0.11 1.63
O -2.25 0.72 2.30
C 1.04 0.50 -0.94
C 0.42 1.68 -1.63
C 2.35 0.28 -0.93
O -2.35 -1.23 1.19
H 1.52 -1.32 1.17
H -1.60 -1.28 -0.67
H -0.05 -2.23 0.94
H 0.24 0.79 1.60
H 1.18 2.35 -2.02
H -0.22 1.35 -2.44
H -0.21 2.24 -0.93
H 2.78 -0.60 -0.46
H 3.03 0.96 -1.41
H -3.25 -1.14 1.51

Bond lengths, start to saddle to product (Å; atoms in order): C1-H11 1.10, 1.55, 2.22; C1-C4 2.53, 2.62, 1.54; C3-H11 2.12, 1.20, 1.08


BN(C)CC(C)(C)C=C → CN1BCCC(C)(C)C1

Start (Å)
B -0.11 1.36 1.75
N 0.91 0.83 0.98
C 2.31 1.10 1.30
C 0.83 -0.06 -0.18
C -0.51 -0.35 -0.84
C -0.19 -1.21 -2.07
C -1.20 0.92 -1.34
C -1.45 -1.17 0.01
C -1.16 -1.82 1.14
H -1.25 1.13 1.52
H 0.20 2.05 2.67
H 2.85 0.17 1.49
H 2.80 1.60 0.46
H 2.36 1.74 2.18
H 1.48 0.37 -0.96
H 1.30 -1.02 0.09
H 0.35 -2.12 -1.79
H 0.42 -0.65 -2.78
H -1.11 -1.51 -2.57
H -1.50 1.58 -0.53
H -2.08 0.66 -1.91
H -0.52 1.47 -1.99
H -2.45 -1.26 -0.40
H -0.19 -1.75 1.60
H -1.90 -2.42 1.64

Saddle point (Å), 23 kcal/mol above the start
B -0.41 0.43 1.51
N 0.82 0.92 0.82
C 2.04 0.93 1.59
C 0.98 0.21 -0.44
C -0.41 -0.17 -0.96
C -0.34 -1.34 -1.94
C -1.07 1.03 -1.62
C -1.21 -0.59 0.26
C -0.60 -1.30 1.31
H -1.42 0.93 0.96
H -0.67 0.64 2.66
H 2.40 -0.09 1.83
H 2.84 1.43 1.03
H 1.89 1.46 2.52
H 1.51 0.82 -1.18
H 1.58 -0.71 -0.31
H 0.08 -2.22 -1.46
H 0.29 -1.07 -2.79
H -1.33 -1.59 -2.32
H -1.03 1.90 -0.97
H -2.12 0.82 -1.87
H -0.55 1.28 -2.55
H -2.29 -0.59 0.17
H 0.40 -1.69 1.19
H -1.22 -1.79 2.05

Product (Å), -30 kcal/mol from the start
B 0.05 0.02 2.03
N 0.94 0.51 1.09
C 1.92 1.56 1.31
C 1.00 -0.14 -0.21
C -0.38 -0.27 -0.89
C -0.28 -1.39 -1.93
C -0.72 1.04 -1.58
C -1.48 -0.61 0.15
C -0.92 -1.10 1.50
H -2.08 0.29 0.33
H 0.04 0.50 3.13
H 2.94 1.19 1.20
H 1.78 2.38 0.60
H 1.80 1.94 2.32
H 1.66 0.42 -0.87
H 1.43 -1.14 -0.10
H -0.13 -2.35 -1.44
H 0.56 -1.21 -2.61
H -1.19 -1.44 -2.52
H -0.69 1.87 -0.87
H -1.73 1.01 -2.00
H -0.02 1.25 -2.39
H -2.16 -1.34 -0.29
H -0.38 -2.04 1.35
H -1.74 -1.32 2.18

Bond lengths, start to saddle to product (Å; atoms in order): B1-H10 1.18, 1.25, 2.73; B1-C9 3.40, 1.76, 1.58; C8-H10 2.76, 1.68, 1.09